Isomers, calculated energies in kcal/mol (electronic energies, gas phase; best shapes found; ±0.8 kcal/mol)

C[C@]12CSC(=O)[C@](S)(P1)[C@H]2O  0.0
C[C@]1(C=O)CSC(=O)[C@H](S)P1  0.5
CC1(C=O)CSC(O)=C(S)P1  10.2
C=C1CSC(=O)[C@@](P)(S)[C@H]1O  12.5
C[C@]12CS[C@]3(O)P1[C@]3(S)[C@H]2O  15.8